Loss of propene, calculated reaction energy (electronic energies, gas phase; products apart, ions in contact; closed-shell steps only)

reaction energy in kcal/mol
C=C(C)CC[SiH3]>>C=CC.C=C[SiH3]  26.3 ± 0.4
CCCOS(=O)(=O)OC>>C=CC.COS(=O)(=O)O  16.8 ± 0.6
C/C=C/OCCCC>>C=CC.CCCC=O  7.8 ± 0.3
C=C(C)N(CCC)SCO>>C=C(C)NSCO.C=CC  17.5 ± 0.7
C#CC(C)(CN)C(C)C>>C=C=C(C)CN.C=CC  22.7 ± 0.6
CC#CC/[O+]=C/C(C)C>>C=CC.C=[O+]CC#CC  30.8 ± 0.4
C=C(C)N(CCC)SCO>>C=CC.CC(C)=NSCO  8.4 ± 0.7
CC(C)OC(=O)OO>>C=CC.O=C(O)OO  20.2 ± 0.3
CC(C)OC(C)(O)O>>C=CC.CC(O)(O)O  17.2 ± 0.3